[R]CC(=O)CO (loss of formaldehyde): calculated barriers for 31 substituents R (gas phase, electronic energies; products apart; closed-shell steps only; lowest routes found; from a machine-learned potential, ±0.5 kcal/mol)

R = benzyl: O=C(CO)CCc1ccccc1 → C=O.O=CCCc1ccccc1

barrier relative to R = H, reaction energy (kcal/mol)
ethyl: -0.2, +26.6
H: 0.0, +26.5
trifluoromethyl: +2.2, +25.6
chloro: +2.9, +25.9
trimethylsilyl: +4.5, +27.5
4-cyanophenyl: +4.9, +26.6
2-thienyl: +4.9, +26.4
methylthio: +4.9, +26.1
4-methylphenyl: +5.0, +26.5
methyl: +5.1, +26.4
4-methoxyphenyl: +5.1, +26.7
4-chlorophenyl: +5.1, +26.6
dimethylphosphino: +5.4, +27.0
chloromethyl: +5.4, +26.4
isopropenyl: +5.5, +26.7
cyclobutyl: +5.5, +26.6
cyclopropyl: +5.5, +26.6
2-furyl: +5.6, +26.8
methoxy: +5.6, +26.9
benzyl: +5.6, +27.3
isopropyl: +5.7, +26.7
propynyl: +5.9, +26.6
oxiranyl: +5.9, +26.8
fluoromethyl: +6.0, +26.5
methoxymethyl: +6.5, +27.2
dimethylamino: +6.5, +26.8
phenoxy: +6.5, +26.9
2-oxopropyl: +6.9, +26.9
aminomethyl: +7.2, +26.5
2-hydroxyethyl: +7.3, +26.7
dihydroxyboryl: +9.1, +27.0
(R = H: 102.1 kcal/mol)